[R]CC(=O)OC(C)CBr: calculated barriers for 5 substituents R (gas phase, no zero-point energy; products apart; lowest routes found; from a machine-learned potential, ±0.8 kcal/mol)

R = chloro: CC(CBr)OC(=O)CCl → C/C=C\Br.O=C(O)CCl

barrier, reaction energy (kcal/mol)
- chloro  51.9  +18.0
- H  52.2  +17.4
- 2-furyl  52.4  +17.9
- propargyl  53.2  +17.5
- dimethylphosphino  53.7  +18.4